Easiest reactions found, calculated (electronic energies, gas phase; relative to separate molecules; closed-shell steps only; from a machine-learned potential)

**COC(C)CO.CSN=C=S**
* COC(C)CO/C(S)=N/SC, barrier 32.0 ± 0.8 kcal/mol   ΔE = -8.0 ± 0.8 kcal/mol
* CS/N=C(/S)COC(C)CO, barrier 78.4 ± 0.8 kcal/mol   ΔE = -8.9 ± 0.8 kcal/mol
**COC(=O)C(=O)C(=O)[SiH3]**
* COC(=O)C(=C=O)O[SiH3], barrier 38.3 ± 2.1 kcal/mol   ΔE = -19.7 ± 0.6 kcal/mol
* COC(=C=O)OC(=O)[SiH3], barrier 53.4 ± 0.7 kcal/mol   ΔE = +30.5 ± 0.6 kcal/mol
* COC(=O)C1O[SiH2]C1=O, barrier 63.9 ± 0.6 kcal/mol   ΔE = -25.4 ± 0.6 kcal/mol
**CC(=C=O)Cc1ccccc1**
* C=C(C)C(=O)C1C=C=CC=C1, barrier 102.0 ± 0.6 kcal/mol   ΔE = +72.1 ± 0.5 kcal/mol